Partners for O=C(O)CC1CN1: lowest computed barriers found (gas phase, electronic energies; relative to separate molecules; closed-shell steps only; ±0.03 eV)

| partner | products | barrier (eV) | reaction energy (eV) |
|---|---|---|---|
| 2-methoxybutadiene | COC1=CCO[C@@](O)(C[C@H]2CN2)C1 | 1.58 | -0.44 |
| N,N-dimethylvinylamine | C[C@@H](OC(=O)C[C@H]1CN1)N(C)C | 0.55 | -0.72 |
| imidazole | O=C(C[C@@H]1CN1)O[C@H]1CN=CN1 | 1.43 | 0.16 |
| methanethiol | CSC(O)(O)CC1CN1 | 1.91 | 0.19 |
| hydrogen bromide | OC(O)(Br)CC1CN1 | 0.91 | 0.21 |
| formic acid | O=COC(O)(O)CC1CN1 | 0.67 | 0.11 |
| phosphine | OC(O)(P)CC1CN1 | 2.43 | 0.10 |
| ammonia | NC(O)(O)CC1CN1 | 1.80 | 0.00 |
| hydrogen cyanide | N=CN1CC1CC(=O)O | 2.26 | -0.39 |
| hydrogen fluoride | OC(O)(F)CC1CN1 | 1.48 | 0.05 |
| methylenetrimethylphosphorane | CP(C)(C)(C)N1CC1CC(=O)O | 0.51 | -0.49 |